Calculated reaction path (gas phase, electronic energies; from a machine-learned potential, ±3 kJ/mol)

C/C=N/C1=NC(Cl)=CC1 → C/C=N/C1C=CC(Cl)=N1 ([1,5] hydrogen shift)

Reactant (Å):
C 0.1 -2.8 -1.4
C 0.1 -1.4 -1.0
N -0.1 -1.0 0.2
C -0.2 0.4 0.4
N -0.8 1.2 -0.4
C -0.6 2.5 0.3
Cl -1.2 3.9 -0.5
C 0.0 2.4 1.4
C 0.4 1.0 1.7
H -0.1 -3.4 -0.6
H -0.7 -3.0 -2.2
H 1.0 -3.1 -1.9
H 0.3 -0.6 -1.8
H 0.3 3.2 2.1
H -0.1 0.5 2.5
H 1.4 0.8 1.8

Transition state (Å), 122 kJ/mol above it:
C 0.2 -2.7 -1.7
C 0.4 -1.5 -0.8
N -0.4 -0.5 -0.8
C -0.1 0.5 0.1
N 1.1 0.7 0.8
C 0.8 1.7 1.7
Cl 2.0 2.3 2.7
C -0.5 2.2 1.6
C -1.1 1.5 0.6
H -0.7 -2.5 -2.3
H 0.1 -3.6 -1.1
H 1.1 -2.8 -2.3
H 1.2 -1.5 -0.1
H -0.9 3.0 2.2
H -0.4 1.6 -0.5
H -2.2 1.5 0.3

Product (Å), at 16 kJ/mol:
C 0.1 -2.7 -1.2
C 0.4 -1.3 -0.7
N -0.4 -0.4 -1.0
C -0.0 0.9 -0.4
N 1.2 1.0 0.4
C 0.9 1.6 1.4
Cl 1.9 2.0 2.7
C -0.6 2.0 1.5
C -1.1 1.5 0.4
H -0.9 -2.7 -1.7
H -0.0 -3.4 -0.4
H 0.8 -3.1 -1.9
H 1.3 -1.2 -0.1
H -1.0 2.5 2.4
H 0.2 1.6 -1.3
H -2.1 1.6 0.1

Bond lengths, start to saddle to product (Å; atoms in order): C9-H15 1.09, 1.35, 2.13; C4-H15 2.14, 1.29, 1.10